Isomers by computed energy, kJ/mol (electronic energies, gas phase; best shapes found; ±2 kJ/mol)

| isomer | energy |
|---|---|
| COC(F)(C=N)NO | 0 |
| COC(F)(CN)N=O | 41 |
| NCC1(F)OC[NH+]1[O-] | 89 |

| isomer | energy |
|---|---|
| C=CC(CO)CC(=C)C | 0 |
| C=C(C)C[C@H]1CO[C@@H]1C | 19 |
| C=C(C)C[C-]1C[OH+]C1C | 371 |